Loss of methane, calculated (electronic energies, gas phase; products apart; closed-shell steps only)

barrier, reaction energy in kcal/mol
CSC1=C(N)CC(Br)(N=N)O1>>C.N=NC1(Br)CC(=N)C(=S)O1  60.3 ± 2.1  12.3 ± 0.8
C/C(S)=C/C(C)(C)C>>C.CC(=S)C=C(C)C  62.0 ± 0.6  13.9 ± 0.6
C[C@@H]1C=C[C@](C)(N)[C@@]1(O)Cl>>C.CC1=CC=C(N)C1(O)Cl  76.9 ± 0.7  17.9 ± 0.7
CC(F)(P)CCl>>C.FC(=P)CCl  91.6 ± 2.1  22.1 ± 0.4
C=COC[Si](C)(C)C>>C.C=COC=[Si](C)C  97.4 ± 0.6  52.0 ± 0.6
CC1(Cl)CSCNN1>>C.ClC1=NNCSC1  114.7 ± 0.6  19.1 ± 0.6